Computed activation energies (gas phase, no zero-point energy; relative to separate molecules; closed-shell steps only; from a machine-learned potential)

# CC(C)(C)CS.NO

| product | barrier (kcal/mol) |
|---|---|
| CC(C)(C)CS[NH2+][O-].[H][H] | 68.0 ± 2.1 |
| CC(C)(C)CNO.S | 76.3 ± 0.6 |

# CC(=O)CCS.NO

| product | barrier (kcal/mol) |
|---|---|
| CC(O)(CCS)NO | 34.8 ± 0.6 |
| CC(O)(CCS)ON | 35.4 ± 0.6 |
| CC(=O)NO.CCS | 65.0 ± 0.6 |
| CC(=O)ON.CCS | 66.0 ± 0.6 |
| C.NOC(=O)CCS | 69.7 ± 0.6 |

# C#CCCS.NO

| product | barrier (kcal/mol) |
|---|---|
| [CH-]=C(CCS)[NH2+]O | 33.1 ± 0.5 |
| C=C(CCS)ON | 47.9 ± 0.5 |
| NO/C=C/CCS | 52.0 ± 0.5 |

# CC#CCS.NO

| product | barrier (kcal/mol) |
|---|---|
| C/C(=C\CS)ON | 47.6 ± 0.5 |
| C/C=C(\CS)ON | 50.6 ± 0.5 |
| CC#CCSO.N | 52.6 ± 2.1 |